Isomers by computed energy, kcal/mol (gas phase, electronic energies; best shapes found)

isomer,energy
CCC1C(=O)CN(C)N1C=N,0.0
CC/C=C1/CN(C)N=CNO1,52.2 ± 0.8
CC/C=C1/CN(C)N[C]NO1,75.1 ± 0.8

isomer,energy
O=CSN1CCO1,0.0
O=C/[S+]=N/CC[O-],20.6 ± 2.1
O=C/[S+]=N\CC[O-],24.4 ± 2.1

isomer,energy
C1=[N+]=COCC1,0.0
N=C1C=[O+]CC1,5.3 ± 0.4
C/[O+]=C/CC#N,17.0 ± 0.4
C=[O+]CCC#N,18.5 ± 0.4

isomer,energy
C=CCC(CF)C(=O)[O-],0.0
CC1CC(CF)=C([O-])O1,9.9 ± 0.6
C=CC/C(CF)=C(\[O-])O,18.5 ± 0.6
C=CC/C(CF)=C(/[O-])O,19.2 ± 0.7
C=CCO/C([O-])=C/CF,32.6 ± 0.6